Easiest reactions found, calculated (electronic energies, gas phase; products apart; machine-learned potential, ±0.7 kcal/mol)

C=C(N)C(N)(NC)C(=C)[SiH3]
→ C=C(N)C(=N)C(=C)[SiH3].CN: reaction energy +12.2 kcal/mol   barrier 52.4 kcal/mol
→ C=C([SiH3])[C@@]1(N)N(C)[C@]1(C)N: reaction energy +8.9 kcal/mol   barrier 54.6 kcal/mol
→ C=C(N)C(=N)NC.C=C[SiH3]: reaction energy +7.5 kcal/mol   barrier 63.2 kcal/mol
→ C=C([SiH3])C(N)(NC)C(C)=N: reaction energy -2.4 kcal/mol   barrier 67.3 kcal/mol
→ C#CN.CN/C(N)=C(\C)[SiH3]: reaction energy +36.1 kcal/mol   barrier 70.7 kcal/mol